Lowest calculated barriers found (gas phase, no zero-point energy; products apart; from a machine-learned potential, ±0.6 kcal/mol)

Reactant: CC[C@H](C)O[C@H](N)[SiH2]C
Product: CCC(C)O.C[SiH2]C=N
Reaction energy: 15.3 kcal/mol
Barrier: 54.1 kcal/mol